Calculated reactions, lowest barriers found (gas phase, no zero-point energy; products apart; ±0.5 kcal/mol)

**CC(=O)CC(N)=O**

| product | barrier (kcal/mol) | reaction energy (kcal/mol) |
|---|---|---|
| C=C(C)O.N=C=O | 44.4 | 27.4 |
| CC(=O)CC(=N)O | 47.0 | 12.6 |
| CC(=O)/C=C(\N)O | 55.2 | 9.8 |
| C=C1CC(N)(O)O1 | 56.9 | 37.5 |
| C=C(N)O.C=C=O | 58.2 | 52.4 |
| C/C(O)=C/C(N)=O | 66.1 | -1.8 |
| C=C(O)CC(N)=O | 69.5 | 10.2 |
| CC(C)=O.N=C=O | 86.5 | 16.4 |